Calculated start, saddle point and product (gas phase, electronic energies; from a machine-learned potential, ±0.8 kcal/mol)

C#Cc1ccccn1.C=C[O-] → C=CO.[C-]#Cc1ccccn1 (hydrogen transfer between molecules)

19
reactant, positions in Å
C 1.46 2.46 1.57
C 0.75 2.88 2.69
C -0.41 2.21 3.02
N -0.90 1.17 2.34
C -0.21 0.76 1.26
C 0.97 1.39 0.85
C -0.70 -0.35 0.50
C -0.98 -1.28 -0.22
H 2.37 2.95 1.27
H 1.09 3.71 3.30
H -0.99 2.51 3.88
H 1.48 1.01 -0.03
H -1.23 -2.13 -0.90
C -0.38 -2.28 -3.72
C -0.64 -3.37 -2.93
O -1.44 -3.46 -1.93
H -0.89 -1.34 -3.57
H 0.34 -2.37 -4.52
H -0.07 -4.28 -3.20

19
transition state, 5 kcal/mol above the reactant
C 1.19 2.15 1.24
C 0.53 2.77 2.30
C -0.66 2.21 2.74
N -1.22 1.11 2.22
C -0.59 0.51 1.20
C 0.63 1.01 0.69
C -1.12 -0.67 0.60
C -1.35 -1.66 -0.09
H 2.12 2.54 0.86
H 0.92 3.66 2.77
H -1.20 2.66 3.56
H 1.09 0.49 -0.13
H -1.24 -2.61 -1.06
C 0.26 -1.65 -3.01
C -0.06 -2.94 -2.76
O -0.95 -3.42 -1.92
H -0.24 -0.83 -2.50
H 1.04 -1.43 -3.72
H 0.49 -3.71 -3.32

19
product, 2 kcal/mol relative to the reactant
C 1.24 2.59 1.50
C 0.40 3.10 2.49
C -0.74 2.38 2.80
N -1.11 1.24 2.20
C -0.31 0.74 1.23
C 0.88 1.41 0.87
C -0.67 -0.45 0.56
C -0.87 -1.48 -0.11
H 2.15 3.10 1.22
H 0.64 4.01 3.01
H -1.42 2.74 3.56
H 1.49 0.98 0.09
H -1.08 -2.78 -1.17
C 0.26 -2.35 -3.29
C -0.53 -3.39 -2.95
O -1.21 -3.58 -1.83
H 0.41 -1.52 -2.62
H 0.74 -2.36 -4.25
H -0.65 -4.21 -3.65

Bond lengths, start to saddle to product (Å; atoms in order): C8–H13 1.11, 1.36, 1.70; H13–O16 1.70, 1.22, 1.04